Substituent effects on [R]NC(=S)NCC(=O)O ([1,3] hydrogen shift), calculated (electronic energies, gas phase; lowest routes found; ±3 kJ/mol)

R = methyl: CNC(=S)NCC(=O)O → C[NH2+]/C([S-])=N/CC(=O)O

barrier, reaction energy (kJ/mol)
methyl: 191, 109
4-aminophenyl: 204, 120
H: 201, 123
fluoro: 204, 137
propargyl: 199, 111
aminomethyl: 195, 103